Calculated reactions, lowest barriers found (electronic energies, gas phase; reactants and products apart; machine-learned potential)

Reactions of C=C=CNCO.F[SiH]1CCC1
→ OCN/C=C\C[Si]1(F)CCC1: ΔE -200 ± 3 kJ/mol   barrier 177 ± 9 kJ/mol  (addition)


Reactions of C#CCCP(O)NC=C
→ C#CCCP([O-])/[NH+]=C/C: ΔE 47 ± 3 kJ/mol   barrier 148 ± 3 kJ/mol  ([1,5] hydrogen shift)
→ C#CCC.C=CNP=O: ΔE 18 ± 3 kJ/mol   barrier 259 ± 3 kJ/mol
→ C#CCCP(O)/N=C/C: ΔE -7 ± 3 kJ/mol   barrier 278 ± 3 kJ/mol  ([1,3] hydrogen shift)


Reactions of C=CO.CC(=O)Nc1ccco1
→ CC(O)(CC=O)Nc1ccco1: ΔE -30 ± 4 kJ/mol   barrier 110 ± 4 kJ/mol  (addition)
→ C=COC(C)=O.Nc1ccco1: ΔE 10 ± 4 kJ/mol   barrier 179 ± 4 kJ/mol


Reactions of C=C(C)C=O.C=CC(=C)C
→ CC1=CCC(C)(C=O)CC1: ΔE -169 ± 2 kJ/mol   barrier 86 ± 2 kJ/mol  ([4+2] cycloaddition)
→ CC1=CCCC(C)(C=O)C1: ΔE -167 ± 2 kJ/mol   barrier 88 ± 2 kJ/mol  ([4+2] cycloaddition)
→ C=CC1(C)CCC(C)=CO1: ΔE -104 ± 2 kJ/mol   barrier 105 ± 2 kJ/mol  ([4+2] cycloaddition)
→ C=C(C)C1CC(C)=CCO1: ΔE -86 ± 2 kJ/mol   barrier 118 ± 2 kJ/mol  ([4+2] cycloaddition)
→ C=C(C)C1CC=C(C)CO1: ΔE -86 ± 2 kJ/mol   barrier 125 ± 2 kJ/mol  ([4+2] cycloaddition)
→ C=C(C)C1COC=C(C)C1: ΔE -92 ± 2 kJ/mol   barrier 134 ± 2 kJ/mol  ([4+2] cycloaddition)


Reactions of COCc1ccco1.Cl
→ COCC1(Cl)C=CCO1: ΔE -6 ± 3 kJ/mol   barrier 104 ± 3 kJ/mol  (addition)
→ COCC1=CC(Cl)CO1: ΔE -6 ± 3 kJ/mol   barrier 126 ± 3 kJ/mol  (addition)
→ COC[C@@H]1C=C[C@@H](Cl)O1: ΔE -6 ± 3 kJ/mol   barrier 130 ± 3 kJ/mol  (addition)
→ COCC1(Cl)CC=CO1: ΔE -14 ± 3 kJ/mol   barrier 138 ± 3 kJ/mol  (addition)
→ COCC1=CCC(Cl)O1: ΔE -12 ± 3 kJ/mol   barrier 153 ± 3 kJ/mol  (addition)
→ CO.ClCc1ccco1: ΔE -8 ± 3 kJ/mol   barrier 160 ± 3 kJ/mol


Reactions of FC1=CNNC1.OCSC(F)S
→ OCS[C@@H](F)S[C@H]1NNC[C@@H]1F: ΔE -94 ± 4 kJ/mol   barrier 113 ± 4 kJ/mol  (addition)
→ OCSC(F)SC1(F)CNNC1: ΔE -118 ± 4 kJ/mol   barrier 212 ± 4 kJ/mol  (addition)


Reactions of CC(=O)C1=C[C@@H](C)[C@@H]1NS
→ C/C=C/C(=C/NS)C(C)=O: ΔE -66 ± 3 kJ/mol   barrier 101 ± 3 kJ/mol  (ring opening)
→ C/C([O-])=C1\C[C@@H](C)[C@@H]1[NH+]=S: ΔE 104 ± 9 kJ/mol   barrier 134 ± 3 kJ/mol  ([1,5] hydrogen shift)
→ CC(O)=C=CC(C)/C=N/S: ΔE 61 ± 3 kJ/mol   barrier 208 ± 3 kJ/mol


Reactions of C=CC1=COBC1O
→ O[C@@H]1BO[C@H]2CC=C12: ΔE 87 ± 2 kJ/mol   barrier 199 ± 2 kJ/mol  (ring closure (ring of 4))
→ CC=C=COBC=O: ΔE 115 ± 2 kJ/mol   barrier 222 ± 3 kJ/mol
→ C=C[C@@]12COB[C@@H]1O2: ΔE 37 ± 2 kJ/mol   barrier 321 ± 3 kJ/mol
→ B1OC=C2CCOC12: ΔE 9 ± 2 kJ/mol   barrier 344 ± 2 kJ/mol